Computed reactions and their energies (gas phase, no zero-point energy; products apart; closed-shell steps only; machine-learned potential, ±3 kJ/mol)

**O=CN(CC1CC1)CC1CC1**
- C=CCCN(C=O)CC1CC1: energy change -22 kJ/mol
- C=C1CC1.O/C=N/CC1CC1: energy change +180 kJ/mol
- C1CC1CNCC1CC1.[C-]#[O+]: energy change +76 kJ/mol  (loss of carbon monoxide)
- CC1CC1.O=C=NCC1CC1: energy change +39 kJ/mol
**N#CCN(C=O)CC=O**
- O=CN1C=C=NC(O)C1: energy change +184 kJ/mol
- N#CCN(C=O)/C=C/O: energy change +33 kJ/mol  ([1,3] hydrogen shift)
- C=C=N.O=C/C=N/C=O: energy change +217 kJ/mol
- C=C=N.O=C=NCC=O: energy change +128 kJ/mol
**Cc1ccc(CN(C=O)CC(F)(F)F)cc1**
- C=C1C=CC(C)=CC1O/C=N\CC(F)(F)F: energy change +201 kJ/mol  ([3,3] sigmatropic shift)
- C=C1C=CC(C)=CC1.O=C/N=C\C(F)(F)F: energy change +279 kJ/mol
**CC(=O)CN(C=O)CC=O**
- CC1(O)CN(C=O)C=CO1: energy change -14 kJ/mol
- C=C1CN(CC=O)C(O)O1: energy change +85 kJ/mol
- CC(=O)CN(C=O)/C=C/O: energy change +32 kJ/mol  ([1,3] hydrogen shift)
- C=C(O)CN(C=O)CC=O: energy change +55 kJ/mol  ([1,3] hydrogen shift)
- C/C(O)=C/N(C=O)CC=O: energy change +26 kJ/mol  ([1,3] hydrogen shift)
- CC(=O)CN1CCOC1=O: energy change -70 kJ/mol
**CN(C=O)Cc1ccccc1**
- C=C1C=CC=CC1O/C=N/C: energy change +204 kJ/mol  ([3,3] sigmatropic shift)
- C=C1C=CC=CC1O/C=N\C: energy change +220 kJ/mol  ([3,3] sigmatropic shift)
- C=C1C=CC=CC1.C=NC=O: energy change +259 kJ/mol
- CNCc1ccccc1.[C-]#[O+]: energy change +76 kJ/mol  (loss of carbon monoxide)
- C=C1C=CC=CC1.CN=C=O: energy change +175 kJ/mol
- C=NCc1ccccc1.C=O: energy change +185 kJ/mol  (loss of formaldehyde)
- C/N=C\c1ccccc1.C=O: energy change +178 kJ/mol  (loss of formaldehyde)
**O=CN(C[SiH3])CC1CC1**
- C1CC1CN1CO[SiH2]C1: energy change -61 kJ/mol
- C1CC1CN1C[SiH2]1.C=O: energy change +199 kJ/mol  (loss of formaldehyde)
- C=C(C)CN(C=O)C[SiH3]: energy change -29 kJ/mol
- C/C=C/CN(C=O)C[SiH3]: energy change -21 kJ/mol
- CC/C=C/N(C=O)C[SiH3]: energy change -37 kJ/mol
- C=[SiH2].O/C=N/CC1CC1: energy change +204 kJ/mol
- C=C1CC1.O/C=N\C[SiH3]: energy change +196 kJ/mol
- CC1CC1.O=C=NC[SiH3]: energy change +49 kJ/mol
- C=CCCO/C=N\C[SiH3]: energy change +64 kJ/mol